Calculated reaction path (gas phase, electronic energies; ±0.6 kcal/mol)

CCCOC(F)(F)F → C=CC.OC(F)(F)F (loss of propene)

Start (Å)
C 1.004 0.672 0.695
C 0.504 0.086 -0.603
C 0.532 -0.106 1.913
O -0.927 0.272 -0.634
C -1.570 -0.433 -1.566
F -1.081 -0.230 -2.797
F -1.506 -1.754 -1.348
F -2.842 -0.079 -1.560
H 2.094 0.681 0.648
H 0.678 1.710 0.754
H 0.933 0.592 -1.466
H 0.723 -0.981 -0.662
H -0.556 -0.142 1.951
H 0.886 0.354 2.832
H 0.901 -1.132 1.887

Saddle point (Å), 63.1 kcal/mol above the start
C 1.235 0.222 0.464
C 0.939 -0.027 -0.872
C 0.999 -0.808 1.538
O -0.887 1.123 -0.905
C -1.956 0.412 -0.918
F -2.223 -0.144 -2.126
F -1.891 -0.672 -0.057
F -3.068 1.075 -0.553
H 1.947 1.014 0.662
H 0.174 0.810 0.205
H 1.285 0.625 -1.658
H 0.392 -0.909 -1.169
H 0.183 -1.472 1.260
H 0.744 -0.332 2.481
H 1.898 -1.403 1.694

Product (Å), 9.6 kcal/mol from the start
C 1.584 -0.092 0.071
C 1.212 -0.245 -1.202
C 1.140 -0.968 1.197
O -1.216 1.529 -0.136
C -2.230 0.666 -0.202
F -2.349 0.105 -1.413
F -2.097 -0.348 0.667
F -3.355 1.300 0.074
H 2.260 0.718 0.322
H -0.391 1.059 -0.341
H 1.577 0.411 -1.979
H 0.547 -1.048 -1.499
H 0.462 -1.745 0.849
H 0.627 -0.386 1.964
H 1.999 -1.441 1.673

Bond lengths, start to saddle to product (Å; atoms in order): C1–H10 1.09, 1.24, 2.32; C2–O4 1.44, 2.16, 3.19; O4–H10 2.56, 1.57, 0.97